Calculated relative energies of isomers, kcal/mol (gas phase, no zero-point energy; best shapes found; ±0.6 kcal/mol)

CC1(F)OCCC1=S  0.0
CC1(F)OCC=C1S  0.8
CC(=O)C(=S)CCF  6.3
C=C(F)C(=S)CCO  20.9
CC1(F)[OH+]CC=C1[S-]  55.4

CN1NC=C1C=O  0.0
CN1N=C/C1=C\O  5.4
C[N+]1=NC/C1=C\[O-]  6.3
C/N=N/C=C=CO  9.2

CN1CCOCC1F  0.0
C=CN(C)C(F)CO  6.2
C=C(F)N(C)CCO  11.0

O=C(F)/N=C(/Cl)CCl  0.0
FC1(Cl)N=C(Cl)CO1  6.6
FC1=NC(Cl)(Cl)CO1  7.8
O=C(F)N1CC1(Cl)Cl  18.6

O=C1CC[C@](O)(C[C@H](O)Cl)O1  0.0
O=C(O)CCC(=O)CC(O)Cl  4.2
OC(Cl)CC1=CCC(O)(O)O1  18.9
OC1=CC[C@](O)(C[C@H](O)Cl)O1  25.8
OC1=CC[C@](O)(C[C@@H](O)Cl)O1  27.6

CC(=O)CC(O)C(N)=O  0.0
C/C(O)=C/C(O)C(N)=O  10.2
C=C(O)CC(O)C(N)=O  12.8
CC(=O)CC(O)C(=N)O  13.5
C[C@]1(O)C[C@H](O)C(=N)O1  15.2
CC1=C[C@H](O)[C@](N)(O)O1  22.0
C=C1C[C@H](O)[C@](N)(O)O1  23.4
CC(=O)C/C(O)=C(/N)O  25.9
CC(=O)C[C@H]1O[C@@]1(N)O  35.3